Computed reactions, easiest found (electronic energies, gas phase; reactants and products apart; closed-shell steps only; machine-learned potential)

CN[C@@](C)(Cl)[C@H](C)OC#CO
* C/N=C(\C)C(C)OC#CO.Cl, barrier 20.1 ± 0.8 kcal/mol, reaction energy 14.7 ± 0.8 kcal/mol
* C=CC(C)(Cl)NC.O=C=CO, barrier 33.1 ± 0.8 kcal/mol, reaction energy -9.4 ± 0.8 kcal/mol
* CN[C@]1(Cl)C[C@H]([C]O)O[C@H]1C, barrier 54.1 ± 0.8 kcal/mol, reaction energy -11.8 ± 0.8 kcal/mol
* C[C@@H]1O/C(=C/O)N(C)[C@@]1(C)Cl, barrier 56.9 ± 2.1 kcal/mol, reaction energy -51.0 ± 0.8 kcal/mol

C/N=C1\CC(F)O1
* C=CF.CN=C=O, barrier 52.0 ± 0.5 kcal/mol, reaction energy 2.0 ± 0.5 kcal/mol

CCOC1(C)OCOC1=S
* CC1=C(S)OCO1.CC=O, barrier 50.4 ± 0.7 kcal/mol, reaction energy 24.6 ± 0.7 kcal/mol
* C=C.CC1(O)OCOC1=S, barrier 67.2 ± 0.7 kcal/mol, reaction energy 17.4 ± 0.7 kcal/mol
* CCOC(C)(C=S)OC=O, barrier 75.2 ± 0.7 kcal/mol, reaction energy 2.8 ± 0.8 kcal/mol

C=C1NOCO1.N=C1CCNO1
* NC1(CC2=NOCO2)CCNO1, barrier 14.1 ± 0.9 kcal/mol, reaction energy -32.8 ± 0.8 kcal/mol
* CC1=NOCO1.N=C1CCNO1, barrier 32.6 ± 0.8 kcal/mol, reaction energy -20.4 ± 0.8 kcal/mol

C=C=C1CSCC1F
* C=C=C1C=CSC1.F, barrier 58.2 ± 0.6 kcal/mol, reaction energy 7.2 ± 0.6 kcal/mol
* C=C(F)C1=CCSC1, barrier 59.0 ± 0.6 kcal/mol, reaction energy -18.3 ± 0.6 kcal/mol
* C#CC1=CCSC1.F, barrier 63.5 ± 0.6 kcal/mol, reaction energy 9.8 ± 0.6 kcal/mol
* C#CC(=C)C(F)CS, barrier 66.4 ± 0.6 kcal/mol, reaction energy 15.8 ± 0.6 kcal/mol
* C=CC(=C)C(F)C=S, barrier 69.5 ± 2.1 kcal/mol, reaction energy 5.1 ± 0.6 kcal/mol

CCC1=CC[C@@H]1[C@H](Cl)CC
* C=C/C(=C/C(Cl)CC)CC, barrier 38.6 ± 0.7 kcal/mol, reaction energy -6.9 ± 0.7 kcal/mol
* CCC1=CC[C@@H](CC)[C@@H]1Cl, barrier 53.6 ± 0.7 kcal/mol, reaction energy -23.4 ± 0.7 kcal/mol
* C/C=C/C1CC=C1CC.Cl, barrier 55.8 ± 0.7 kcal/mol, reaction energy 20.1 ± 0.7 kcal/mol
* C/C=C/Cl.CCC1=CCC1, barrier 65.6 ± 0.7 kcal/mol, reaction energy 28.9 ± 0.7 kcal/mol
* CCC1=CC=C1.CCCCl, barrier 94.8 ± 2.1 kcal/mol, reaction energy 62.5 ± 0.7 kcal/mol

CCNC(=S)/N=C(/C)Br
* CCNC1=NC(C)(Br)S1, barrier 29.6 ± 0.6 kcal/mol, reaction energy 11.4 ± 0.6 kcal/mol
* CC/N=C(S)\N=C(\C)Br, barrier 39.2 ± 0.6 kcal/mol, reaction energy 13.4 ± 0.6 kcal/mol
* C/C=[NH+]\C([S-])=N/C(C)Br, barrier 53.6 ± 0.6 kcal/mol, reaction energy 31.1 ± 0.6 kcal/mol
* C/C(Br)=N/C(=N)S.C=C, barrier 58.6 ± 0.6 kcal/mol, reaction energy 35.4 ± 0.6 kcal/mol
* C=C(Br)NC(=S)NCC, barrier 72.5 ± 0.6 kcal/mol, reaction energy 6.9 ± 0.6 kcal/mol

CC(=O)C(=O)/N=C\NN
* CC(=O)C1(O)N=CNN1, barrier 36.7 ± 0.6 kcal/mol, reaction energy -5.7 ± 0.6 kcal/mol
* CC1(O)C(=O)N=CN1N, barrier 45.3 ± 0.7 kcal/mol, reaction energy -9.1 ± 0.6 kcal/mol
* CC(=O)/C(=N/C=N)ON, barrier 79.7 ± 2.1 kcal/mol, reaction energy 29.1 ± 0.7 kcal/mol